Computed reactant, transition state and product (gas phase, no zero-point energy; from a machine-learned potential, ±3 kJ/mol)

C[C@H]1O[C@@]2(C)C[C@@]12CCl → C=C1C=C(C)OC1C.Cl (loss of hydrogen chloride)

Start (Å)
C 1.3 0.2 2.1
C 0.4 -0.5 1.1
O -1.0 -0.1 1.2
C -1.1 0.3 -0.1
C -2.4 -0.1 -0.9
C -0.2 1.4 -0.5
C 0.4 -0.0 -0.4
C 1.1 -0.7 -1.5
Cl 2.8 -0.3 -1.5
H 1.0 -0.1 3.1
H 2.3 -0.2 1.9
H 1.3 1.2 2.0
H 0.4 -1.6 1.2
H -3.2 0.5 -0.5
H -2.6 -1.2 -0.8
H -2.3 0.1 -1.9
H 0.1 2.1 0.3
H -0.2 1.8 -1.5
H 0.6 -0.5 -2.4
H 1.0 -1.8 -1.4

Saddle point (Å), 129 kJ/mol above the start
C 1.2 -0.1 1.8
C 0.3 -0.8 0.8
O -1.1 -0.5 1.0
C -1.4 0.3 -0.1
C -2.9 0.5 -0.3
C -0.3 0.9 -0.8
C 0.5 -0.4 -0.6
C 1.6 -0.7 -1.4
Cl 3.3 0.6 -0.9
H 0.9 -0.4 2.8
H 2.2 -0.4 1.7
H 1.1 1.0 1.7
H 0.4 -1.9 0.9
H -3.1 1.5 -0.1
H -3.5 -0.2 0.2
H -3.0 0.3 -1.4
H 0.1 1.8 -0.3
H -0.5 1.1 -1.8
H 1.6 -0.4 -2.5
H 2.2 -1.6 -1.2

Product (Å), -102 kJ/mol from the start
C 1.4 -0.6 1.6
C 0.3 -1.1 0.6
O -0.9 -0.4 0.9
C -1.3 0.3 -0.2
C -2.6 1.1 -0.0
C -0.5 0.1 -1.2
C 0.6 -0.8 -0.8
C 1.6 -1.2 -1.5
Cl 0.9 3.1 0.1
H 1.0 -0.8 2.6
H 2.3 -1.2 1.4
H 1.6 0.4 1.5
H 0.1 -2.2 0.8
H -2.4 1.9 0.7
H -3.4 0.5 0.3
H -2.8 1.6 -1.0
H 0.3 2.0 -0.4
H -0.6 0.6 -2.2
H 1.8 -0.9 -2.6
H 2.4 -1.8 -1.1

Changing bonds at start, saddle and product (Å; atoms numbered as listed): C4–C7 1.51, 2.14, 2.27; C6–H17 1.08, 1.11, 2.26; C8–Cl9 1.80, 2.17, 4.66; Cl9–H17 4.07, 3.47, 1.29